Isomers by computed energy, eV (gas phase, no zero-point energy; best shapes found; from a machine-learned potential, ±0.03 eV)

C[C@H]1C[C@H]1OC(=O)C#N  0.00
N#C[C@]1(O)C[C@H]2C[C@H]2O1  0.10
N#CC(=O)C[C@H]1C[C@H]1O  0.32
N#CC(O)(O)CC1C=C1  1.53